Isomers by computed energy, kcal/mol (gas phase, electronic energies; best shapes found; ±0.6 kcal/mol)

C=C(C)C(F)(C=O)SC  0
CSC1=C(CF)COC1  1
C=C1COCC1(F)SC  3
CS[C@]12COC[C@@]1(F)C2  9

CC1=C(C)C(=S)CNC1  0
CSC12C=C(C)CN1C2  22
C=NCC(C)=C=CSC  40
C=NCC(C#CC)SC  41
CSC1=C=C(C)CNC1  43

N/C=C\[SiH](CN)C(=O)F  0
NC[Si@H]1C=CN[C@]1(O)F  6
N=C/C=[Si](/CN)C(O)F  38

C[C@H]1[C@@H]2O[C@H](F)O[Si@H](S)[Si@H]1S2  0
C[C@@H](C=S)[Si@@H](S)[SiH2]OC(=O)F  4
C[C@@H](C=S)[Si@@H](OC(=O)F)[SiH2]S  6
C[C@H]1[C@H](OC(=O)F)S[Si@@H]1[SiH2]S  18